Loss of formaldehyde: 10 computed examples (gas phase, electronic energies; products apart, ions in contact; closed-shell steps only; machine-learned potential)

(reaction energy, barrier; eV)
- CC(N)=C=CC=O → C#CC(C)=N.C=O: 1.36 ± 0.02, 3.52 ± 0.02
- C/C=C(\CO)C(C)(F)OC → C/C=C/C(C)(F)OC.C=O: 0.81 ± 0.03, 3.91 ± 0.03
- C=CC(C)(OC)N(N)CO → C=CC(C)(NN)OC.C=O: 0.69 ± 0.03, 1.80 ± 0.03
- CC[C@@]1(C)CC[C@@H](OC)C1=N → C=O.CCC1(C)CCC=C1N: 0.56 ± 0.03, 2.27 ± 0.03
- COC(Cl)(CN)N=O → C=O.NC/C(Cl)=N/O: -0.12 ± 0.02, 2.09 ± 0.09
- C#CC(C=S)(OC)C(C)=O → C=C=C(C=S)C(C)=O.C=O: -0.11 ± 0.03, 1.87 ± 0.03
- Cc1ccc(C#[N+]CO)cc1 → C=O.Cc1ccc(C#[NH+])cc1: 0.17 ± 0.03, 1.01 ± 0.03
- C=C(C/C=N/OC)C(C)F → C=C(CC=N)C(C)F.C=O: -0.55 ± 0.03, 2.46 ± 0.09
- C=C(N)/C(C)=C(/C)CCO → C=C(C)C(C)C(=C)N.C=O: 0.89 ± 0.03, 1.91 ± 0.03
- C[C@@H](CO)[C@@H]1CBCS1 → C=O.CCC1CBCS1: 0.82 ± 0.03, 3.98 ± 0.03